Computed reactions and barriers (gas phase, no zero-point energy; closed-shell steps only)

reactant: O=S(c1ccccn1)([CH3:1])=[O:2]
product: O=S(c1ccccn1)(=[CH2:1])[OH:2]
bonds: broken C1–H3; formed O2–H3
reaction energy: 45 ± 1 kcal/mol
barrier: 63 ± 1 kcal/mol

---

reactant: c1c[c:2](C[C:3]#[CH:4])cn[cH:1]1
product: C1=C[C@@:2]23C=N[C@@H:1]1[CH:4]=[C:3]2C3
bonds: formed C1–C4, C2–C3
reaction energy: 47 ± 1 kcal/mol
barrier: 60 ± 1 kcal/mol

reactant: C#C[CH2:3][c:2]1cccn[cH:1]1
product: C#C[C@@H:3]1[C@@H:1]2N=CC=C[C@@H:2]21
bonds: broken C3–H4; formed C1–C3, C2–H4
reaction energy: 33 ± 1 kcal/mol
barrier: 76 ± 2 kcal/mol

reactant: C#C[CH2:3][c:2]1cccn[cH:1]1
product: C#C[C@@H:3]1[C@H:1]2N=CC=C[C@H:2]21
bonds: broken C3–H4; formed C1–C3, C2–H4
reaction energy: 33 ± 1 kcal/mol
barrier: 76 ± 2 kcal/mol

reactant: C#C[CH2:2]c1cc[cH:1]nc1
product: C#C/[CH:2]=C1/C=C[CH2:1]N=C1
bonds: broken C2–H3; formed C1–H3
reaction energy: 22 ± 1 kcal/mol
barrier: 90 ± 1 kcal/mol

reactant: C(Cc1c[cH:1]cn[cH:2]1)#[CH:3]
product: C1#[C:3][CH:2]2N=C[CH2:1]C=C2C1
bonds: broken C3–H4; formed C1–H4, C2–C3
reaction energy: 77 ± 1 kcal/mol
barrier: 119 ± 1 kcal/mol